Lowest calculated barriers found (gas phase, electronic energies; reactants and products apart; closed-shell steps only; machine-learned potential)

{"reactant": "CC#COCC.N=c1cnsnc1", "reactions_kj_mol": [{"product": "C=C=C(OCC)C1(N)C=NSN=C1", "barrier": 121, "reaction_energy": -87, "error": 4, "type": "addition"}]}

{"reactant": "CC(=O)[C@H](C)S[C@H](C)N", "reactions_kj_mol": [{"product": "CCSC(C)NC(C)=O", "barrier": 313, "reaction_energy": -55, "error": 3}]}

{"reactant": "CC1=C(CN)C(Cl)O1", "reactions_kj_mol": [{"product": "CC(=O)/C(=C/Cl)CN", "barrier": 95, "reaction_energy": -103, "error": 2, "type": "ring opening"}, {"product": "CC1(Cl)OC=C1CN", "barrier": 242, "reaction_energy": 6, "error": 2, "type": "[1,3] shift of a group"}, {"product": "CC#CCN.O=CCl", "barrier": 250, "reaction_energy": 49, "error": 2, "type": "retro-[2+2] cycloaddition"}]}

{"reactant": "C=N[C@H](S)[C@@H](C)O", "reactions_kj_mol": [{"product": "C=[NH+][C@H]([S-])[C@@H](C)O", "barrier": 135, "reaction_energy": 75, "error": 2, "type": "[1,3] hydrogen shift"}, {"product": "C/N=C/S.CC=O", "barrier": 208, "reaction_energy": 49, "error": 2, "type": "loss of acetaldehyde"}, {"product": "C[C@H]1OCN[C@@H]1S", "barrier": 223, "reaction_energy": -29, "error": 2}, {"product": "C[C@@H](O)[C@H]1SN1C", "barrier": 276, "reaction_energy": 54, "error": 9}, {"product": "C=CC(S)N=C.O", "barrier": 307, "reaction_energy": 75, "error": 2, "type": "loss of water"}]}